Calculated reactions (gas phase, no zero-point energy; closed-shell steps only; ±0.7 kcal/mol)

CC(C)[c:1]1ccc([CH2+:2])cc1 → CC(C)[C:1]12C=C[C+](C=C1)[CH2:2]2 (ring closure (ring of 5)): formed C1-C2; barrier 71.6 kcal/mol   reaction energy +69.7 kcal/mol

---

[CH2+]c1cc[c:1]([CH:2](F)F)cc1 → C=C1C=C[CH:1]([C+:2](F)F)C=C1 ([1,2] hydrogen shift): broken C2-H3; formed C1-H3; barrier 42.8 kcal/mol   reaction energy +37.4 kcal/mol

FC(F)[c:1]1ccc([CH2+:2])cc1 → FC(F)[C:1]12C=C[C+](C=C1)[CH2:2]2 (ring closure (ring of 5)): formed C1-C2; barrier 79.9 kcal/mol   reaction energy +68.0 kcal/mol

FC(F)c1cc[c:3]([CH2+:4])[cH:2][cH:1]1 → FC(F)[C+]1C=C[C@:3]23[C@H:1]1[C@@H:2]2[CH2:4]3 (rearrangement): formed C1-C3, C2-C4; barrier 80.3 kcal/mol   reaction energy +48.9 kcal/mol